Easiest reactions found, calculated (gas phase, electronic energies; reactants and products apart; closed-shell steps only; machine-learned potential)

reaction, barrier, reaction energy (eV)
CC1=C(O)OC(F)C1 >> C[C@@]1(C(=O)O)C[C@@H]1F  2.40 ± 0.09  0.00 ± 0.02
CC1=C(O)OC(F)C1 >> CC(=C=O)CC(O)F  2.41 ± 0.03  0.36 ± 0.02
CC1=C(O)OC(F)C1 >> Cc1ccoc1O.F  2.42 ± 0.02  0.29 ± 0.02
CC1=C(O)OC(F)C1 >> C[C@@H]1C[C@H](F)OC1=O  2.61 ± 0.02  -0.98 ± 0.02
CC1=C(O)OC(F)C1 >> C[C@@]1(C(=O)O)C[C@H]1F  2.69 ± 0.09  -0.11 ± 0.02
CC1=C(O)OC(F)C1 >> CC1=C(O)OCC1F  3.69 ± 0.03  0.17 ± 0.02
CN1N=C(N(C)O)OC(=O)S1 >> C/N=N/C(=O)N(C)O.O=C=S  0.94 ± 0.03  -0.69 ± 0.03
CN1N=C(N(C)O)OC(=O)S1 >> CN1N=C2OC(O)(ON2C)S1  2.99 ± 0.03  1.86 ± 0.03
CC(=N)[C@H]1O[C@@H](N)O1 >> CC(=N)C=O.NC=O  0.98 ± 0.02  -0.54 ± 0.02
CC(=N)[C@H]1O[C@@H](N)O1 >> CC(N)=C1OC(N)O1  3.29 ± 0.02  0.20 ± 0.02
C=C(C)C[C@@H]1O[C@H](C)CCS1 >> C=C(C)/C=C/OC(C)CCS  2.74 ± 0.03  0.73 ± 0.03
C=C(C)C[C@@H]1O[C@H](C)CCS1 >> C=C(C)C/C=[O+]/C(C)CC[S-]  2.83 ± 0.03  2.74 ± 0.03
C=C(C)C[C@@H]1O[C@H](C)CCS1 >> C=C(C)/C=C\OC(C)CCS  2.96 ± 0.03  0.77 ± 0.03
C=C(C)C[C@@H]1O[C@H](C)CCS1 >> C=CCCSC(O)CC(=C)C  3.41 ± 0.03  0.76 ± 0.03
C=C(C)C[C@@H]1O[C@H](C)CCS1 >> C=C(C)CC(=S)OC(C)CC  3.53 ± 0.09  0.10 ± 0.03
C=C(C)C[C@@H]1O[C@H](C)CCS1 >> C=C[C@@H](C)O[C@H](S)CC(=C)C  3.68 ± 0.03  1.01 ± 0.03
C/C(=C\S)ON.N=C(Cl)CF >> C[C@@](C=S)(ON)[C@@](N)(Cl)CF  0.74 ± 0.03  -0.74 ± 0.03
C/C(=C\S)ON.N=C(Cl)CF >> C/C(=C\S)ONC(=N)CF.Cl  1.19 ± 0.03  -0.29 ± 0.03
C/C(=C\S)ON.N=C(Cl)CF >> C=C(ON)[C@@H](S)[C@](N)(Cl)CF  1.60 ± 0.03  -0.80 ± 0.03
C/C(=C\S)ON.N=C(Cl)CF >> CC(CS)(N/C(Cl)=C\F)ON  1.84 ± 0.03  -0.54 ± 0.03
C/C(=C\S)ON.N=C(Cl)CF >> C=C(ON)[C@@H](S)N[C@@H](Cl)CF  2.02 ± 0.03  -0.40 ± 0.03
C=C(N)S.O/C=C(\S)CO >> NC(=S)CC(S)(CO)CO  1.10 ± 0.03  -1.53 ± 0.03
C=C(N)S.O/C=C(\S)CO >> N[C@@H](S)C[C@@H](O)C(=S)CO  1.22 ± 0.03  -0.80 ± 0.03
C=C(O)O/C(=C\O)NN >> C=C=O.NNC(=O)CO  1.02 ± 0.03  -0.79 ± 0.03
C=C(O)O/C(=C\O)NN >> CC(=O)O.NN=C=CO  1.31 ± 0.03  -0.24 ± 0.03
C=C(O)O/C(=C\O)NN >> C[C@@]1(O)O[C@]1(C=O)NN  1.54 ± 0.03  -0.59 ± 0.03
C=C(O)O/C(=C\O)NN >> CC(=O)O/C(=C\O)NN  2.22 ± 0.03  -1.19 ± 0.03
C=C(O)O/C(=C\O)NN >> C=C(O)O/C(CO)=N\N  2.23 ± 0.03  -0.61 ± 0.03
C=C(O)O/C(=C\O)NN >> CC1(O)NN/C(=C/O)O1  2.64 ± 0.03  -1.10 ± 0.03
CC(O)CCN(C)S >> C=[N+](C)[S-].CC(C)O  2.75 ± 0.03  0.92 ± 0.02
CC(O)CCN(C)S >> C/N=C\CC(C)O.S  2.98 ± 0.09  0.32 ± 0.02
CC(O)CCN(C)S >> C/C=C/CN(C)S.O  3.13 ± 0.02  0.57 ± 0.02
CC(O)CCN(C)S >> C=CCCN(C)S.O  3.16 ± 0.02  0.68 ± 0.02
CC(O)CCN(C)S >> CC=O.CCN(C)S  3.91 ± 0.02  0.58 ± 0.02
CC(O)CCN(C)S >> C.CN(S)CCC=O  3.91 ± 0.02  0.51 ± 0.02